Easiest reactions found, calculated (gas phase, no zero-point energy; reactants and products apart; closed-shell steps only; machine-learned potential)

Start: C=CC(=O)PF.SC1CN=C1Cl

| product | barrier (kJ/mol) | reaction energy (kJ/mol) | kind |
|---|---|---|---|
| FPC1=CCN2C[C@H](S)[C@@]2(Cl)O1 | 62 ± 4 | -97 ± 4 | [4+2] cycloaddition |
| O/C(=C\CSC1CN=C1Cl)PF | 64 ± 4 | -77 ± 4 | addition |
| FPC1=CC[C@]2(Cl)[C@H](S)CN2O1 | 132 ± 4 | +31 ± 4 | [4+2] cycloaddition |
| CC(C(=O)PF)N1CC(S)=C1Cl | 133 ± 4 | -62 ± 4 | addition |
| C[C@H](C(=O)PF)[C@]1(Cl)N=C[C@H]1S | 154 ± 4 | -104 ± 4 | addition |
| C=C=C(O[C@]1(Cl)NC[C@@H]1S)PF | 172 ± 4 | +33 ± 4 | addition |

Start: CC(=O)C1CO1

| product | barrier (kJ/mol) | reaction energy (kJ/mol) | kind |
|---|---|---|---|
| CC1=COCO1 | 212 ± 1 | -12 ± 1 | [1,3] shift of a group |
| CC(=O)CC=O | 233 ± 8 | -90 ± 1 |  |
| C=C1OC1CO | 271 ± 1 | +88 ± 1 |  |
| C=C(O)C1CO1 | 292 ± 1 | +39 ± 1 | [1,3] hydrogen shift |
| C/C(O)=C1/CO1 | 299 ± 1 | +96 ± 1 | [1,3] hydrogen shift |
| C/C(O)=C/C=O | 314 ± 8 | -113 ± 1 |  |

Start: O=C(Cc1ccccc1)C1CO1

| product | barrier (kJ/mol) | reaction energy (kJ/mol) | kind |
|---|---|---|---|
| O=CCC(=O)Cc1ccccc1 | 237 ± 9 | -95 ± 2 |  |

Start: CC=C=C1N/C1=N\C

| product | barrier (kJ/mol) | reaction energy (kJ/mol) | kind |
|---|---|---|---|
| C=NC(N)=C=C=CC | 178 ± 9 | -104 ± 2 |  |
| CC=C=CN=C=NC | 257 ± 2 | -130 ± 2 |  |

Start: O=CCC(=O)F.Sc1cs[nH][nH][nH]1

| product | barrier (kJ/mol) | reaction energy (kJ/mol) | kind |
|---|---|---|---|
| F.O=CCC(=O)n1[nH][nH]c(S)cs1 | 117 ± 4 | -20 ± 4 |  |
| O=C(F)CC(O)n1[nH][nH]c(S)cs1 | 126 ± 4 | -46 ± 4 | addition |

Start: NC/N=C(N)/C=N\N

| product | barrier (kJ/mol) | reaction energy (kJ/mol) | kind |
|---|---|---|---|
| N=N/C=C(/N)NCN | 44 ± 2 | +26 ± 2 | [1,5] hydrogen shift |
| NCNC(N)=C=NN | 291 ± 2 | +135 ± 2 | [1,3] hydrogen shift |

Start: CSCSN.N#CNC=C=N

| product | barrier (kJ/mol) | reaction energy (kJ/mol) | kind |
|---|---|---|---|
| C[S+]([CH-]SN)C(=N)NC=C=N | 154 ± 3 | +98 ± 3 | addition |
| CSCSN.N=C=CN=C=N | 173 ± 3 | +4 ± 3 | hydrogen shift, carried by another molecule |

Start: BC(C)/C=C(\Br)N(C)C=S

| product | barrier (kJ/mol) | reaction energy (kJ/mol) | kind |
|---|---|---|---|
| CBC/C=C(\Br)N(C)C=S | 147 ± 3 | -62 ± 3 |  |
| B/C(CC)=C(/Br)N(C)C=S | 153 ± 3 | -31 ± 3 |  |
| B[C@H](C)[C@H](C=S)/C(Br)=N/C | 174 ± 3 | +12 ± 3 | [1,3] shift of a group |
| BC(C)C#CBr.C/N=C\S | 335 ± 3 | +202 ± 3 |  |